Computed reactions, easiest found (gas phase, electronic energies; relative to separate molecules; products apart, ions in contact; closed-shell steps only; machine-learned potential)

C/C(=C/C(=N)Br)NO

| product | barrier (kcal/mol) | reaction energy (kcal/mol) | kind |
|---|---|---|---|
| CC(/C=C(\N)Br)=N\O | 7.8 ± 0.6 | -5.8 ± 0.6 | [1,5] hydrogen shift |

---

C[SiH2]ON=C=NC1=NS1

| product | barrier (kcal/mol) | reaction energy (kcal/mol) | kind |
|---|---|---|---|
| C[SiH2][O-].N#C/N=C1N=[S+]\1 | 32.0 ± 2.1 | 21.9 ± 2.1 | dissociation |
| C[SiH](O)N=C=NC1=NS1 | 46.4 ± 0.7 | -92.1 ± 0.7 |  |

---

CB1C=C1CF.O=CC(O)(O)O

| product | barrier (kcal/mol) | reaction energy (kcal/mol) | kind |
|---|---|---|---|
| CB1OC(C(O)(O)O)C=C1CF | 17.9 ± 0.9 | -78.5 ± 0.9 |  |
| CB1C=C(CF)C(C(O)(O)O)O1 | 19.9 ± 0.8 | -79.0 ± 0.9 |  |
| C=C(CF)B(C)C(=O)C(O)(O)O | 35.3 ± 1.0 | -30.2 ± 0.9 |  |

---

CC(O)[BH2-][NH+](CF)CNN

| product | barrier (kcal/mol) | reaction energy (kcal/mol) | kind |
|---|---|---|---|
| C=[N+]([BH2-]C(C)O)CNN.F | 62.1 ± 0.7 | 12.0 ± 0.7 | loss of hydrogen fluoride |
| CC(O)[BH-]1C[NH+]1CNN.F | 77.2 ± 0.7 | 3.5 ± 0.7 | loss of hydrogen fluoride |

---

C/C=C1\C(=C\C)C1CC

| product | barrier (kcal/mol) | reaction energy (kcal/mol) | kind |
|---|---|---|---|
| CCC1=C2[C@@H]1CC[C@@H]2C | 62.8 ± 2.0 | 4.9 ± 0.4 |  |
| CCC1=C2[C@@H]1CC[C@H]2C | 62.9 ± 2.0 | 4.8 ± 0.4 |  |
| C/C=C1C=C\1CC.C=C | 66.2 ± 0.4 | 37.0 ± 0.4 | loss of ethylene |

---

NN=C=C=O.SC1N=CCS1

| product | barrier (kcal/mol) | reaction energy (kcal/mol) | kind |
|---|---|---|---|
| N=NC(=C=O)[C@@H]1CS[C@@H](S)N1 | 6.9 ± 0.8 | -31.0 ± 0.8 | addition |
| NN=C=C(O)N1C=CSC1S | 40.3 ± 0.8 | -9.6 ± 0.8 | addition |